Isomers, calculated energies in kcal/mol (electronic energies, gas phase; best shapes found; machine-learned potential, ±0.8 kcal/mol)

CSC(=N)CC(F)C=O < CSC(=N)C/C(F)=C\O < CSC1(N)CC(F)=CO1 < CSC(N)/C=C(/F)C=O
0, 7, 8, 10

COC(=O)c1c[nH]c(=O)nc1N < COC(=O)c1c[nH]c(O)nc1=N < COC(=O)C(C=N)C(=N)N=C=O < COC(=O)C1C=[NH+]C([O-])=NC1=N
0, 24, 41, 52

Nc1nc(O)ncc1CC(=O)O < Nc1nc(=O)[nH]cc1CC(=O)O < Nc1[nH]c(=O)ncc1CC(=O)O < NC12NC(=O)NC=C1CC(=O)O2 < NC1=NC(=O)N[C@H]2OC(O)=C[C@@H]12 < N=C1N=C([O-])[NH+]=CC1CC(=O)O
0, 1, 8, 14, 31, 41

N=c1[nH]c(=O)[nH]cc1B(O)O < Nc1nc(O)ncc1B(O)O < Nc1nc(=O)[nH]cc1B(O)O < N=C1N=C([O-])[NH+]=CC1B(O)O
0, 4, 5, 48